Computed reactions, easiest found (electronic energies, gas phase; products apart)

C=C(C)CC(=O)OC(C)C

| product | barrier (kcal/mol) | reaction energy (kcal/mol) | kind |
|---|---|---|---|
| C=C(C)CC(=O)O.C=CC | 52 ± 1 | 19 ± 1 | loss of propene |
| C=C1CC(O)(OC(C)C)C1 | 73 ± 1 | 32 ± 1 |  |
| C=C(C)C=C=O.CC(C)O | 74 ± 1 | 37 ± 1 |  |
| C=C(C)/C=C(\O)OC(C)C | 76 ± 1 | 24 ± 1 | [1,3] hydrogen shift |
| CC1=CC(OC(C)C)OC1 | 87 ± 1 | 19 ± 1 |  |
| C=C1COC(OC(C)C)C1 | 98 ± 1 | 21 ± 1 |  |


COCCC(C)OC(=O)CC(F)(F)F

| product | barrier (kcal/mol) | reaction energy (kcal/mol) | kind |
|---|---|---|---|
| C/C=C/COC.O=C(O)CC(F)(F)F | 50 ± 1 | 20 ± 1 |  |
| C=CCCOC.O=C(O)CC(F)(F)F | 51 ± 1 | 21 ± 1 |  |
| C/C=C\COC.O=C(O)CC(F)(F)F | 53 ± 1 | 21 ± 1 |  |
| COCCC(C)O.O=C=CC(F)(F)F | 81 ± 1 | 40 ± 1 |  |


C#CCCC(C)OC(=O)CCC(C)=O

| product | barrier (kcal/mol) | reaction energy (kcal/mol) | kind |
|---|---|---|---|
| C#CCCC=C.CC(=O)CCC(=O)O | 54 ± 1 | 20 ± 1 |  |


CC(CF)OC(=O)Cc1ccc(N)cc1

| product | barrier (kcal/mol) | reaction energy (kcal/mol) | kind |
|---|---|---|---|
| C=CCF.Nc1ccc(CC(=O)O)cc1 | 54 ± 1 | 20 ± 1 |  |
| CC(CF)OC(=O)CC1=CCC(=N)C=C1 | 82 ± 1 | 27 ± 1 | [1,3] hydrogen shift |


CC(CCl)OC(=O)COC(F)(F)F

| product | barrier (kcal/mol) | reaction energy (kcal/mol) | kind |
|---|---|---|---|
| C/C=C\Cl.O=C(O)COC(F)(F)F | 52 ± 1 | 17 ± 1 |  |
| C=CCCl.O=C(O)COC(F)(F)F | 53 ± 1 | 19 ± 1 |  |
| CC(O)CCl.O=C=COC(F)(F)F | 78 ± 1 | 50 ± 1 |  |
| CC(CCl)OC(=O)CF.O=C(F)F | 82 ± 1 | 12 ± 1 |  |


C=C(C)CC(=O)OC(C)CC1CC1

| product | barrier (kcal/mol) | reaction energy (kcal/mol) | kind |
|---|---|---|---|
| C/C=C/C1CC1.C=C(C)CC(=O)O | 53 ± 1 | 16 ± 1 |  |
| C.C#CCC(=O)OC(C)CC1CC1 | 121 ± 1 | 36 ± 1 | loss of methane |


COC(=O)CC(C)OC(=O)CBr

| product | barrier (kcal/mol) | reaction energy (kcal/mol) | kind |
|---|---|---|---|
| C=CCC(=O)OC.O=C(O)CBr | 51 ± 1 | 21 ± 1 |  |
| C/C=C/C(=O)OC.O=C(O)CBr | 64 ± 1 | 16 ± 1 |  |
| COC(=O)CC(C)OCC(=O)Br | 88 ± 1 | 13 ± 1 |  |
| C=O.CC(C[C]O)OC(=O)CBr | 109 ± 1 | 91 ± 1 | loss of formaldehyde |


CC(CB(O)O)OC(=O)CCN

| product | barrier (kcal/mol) | reaction energy (kcal/mol) | kind |
|---|---|---|---|
| C/C=C/B(O)O.NCCC(=O)O | 47 ± 1 | 15 ± 1 |  |
| C=CCB(O)O.NCCC(=O)O | 51 ± 1 | 16 ± 1 |  |
| CC(CB(O)O)O/C(O)=C/CN | 55 ± 1 | 24 ± 1 |  |
| C=N.CC(=O)OC(C)CB(O)O | 84 ± 2 | 19 ± 1 |  |


CC(C)OC(=O)CC(=O)O

| product | barrier (kcal/mol) | reaction energy (kcal/mol) | kind |
|---|---|---|---|
| C=C(O)OC(C)C.O=C=O | 33 ± 1 | 19 ± 1 | loss of carbon dioxide |
| C=CC.O=C(O)CC(=O)O | 50 ± 1 | 20 ± 1 | loss of propene |
| CC(C)O/C(O)=C\C(=O)O | 64 ± 1 | 22 ± 1 | [1,3] hydrogen shift |
| CC(C)OC(=O)C=C(O)O | 68 ± 1 | 8 ± 1 | [1,3] hydrogen shift |


CC(CCF)OC(=O)Cc1ccccc1

| product | barrier (kcal/mol) | reaction energy (kcal/mol) | kind |
|---|---|---|---|
| C=CCCF.O=C(O)Cc1ccccc1 | 54 ± 1 | 20 ± 1 |  |
| CC(CCF)O/C(O)=C\c1ccccc1 | 71 ± 1 | 25 ± 1 | [1,3] hydrogen shift |


CC(CN(C)C)OC(=O)CC=O

| product | barrier (kcal/mol) | reaction energy (kcal/mol) | kind |
|---|---|---|---|
| C/C=C/N(C)C.O=CCC(=O)O | 55 ± 1 | 14 ± 1 |  |
| C=CCN(C)C.O=CCC(=O)O | 56 ± 1 | 20 ± 1 |  |
| CCC(OC(=O)CC=O)N(C)C | 63 ± 1 | -3 ± 1 |  |
| CC(O)CN(C)C.O=C=CC=O | 67 ± 1 | 31 ± 1 |  |


CC(Cc1ccncc1)OC(=O)CN

| product | barrier (kcal/mol) | reaction energy (kcal/mol) | kind |
|---|---|---|---|
| C=CCc1ccncc1.NCC(=O)O | 54 ± 1 | 20 ± 1 |  |